[1,6] hydrogen shift, calculated (gas phase, no zero-point energy; closed-shell steps only; from a machine-learned potential)

barrier, reaction energy in kcal/mol
CN(C)CC(=O)C[O-]>>[CH2-]N(C)CC(=O)CO  94.2 ± 0.6  30.8 ± 0.6
C/C=C(/N)N=C=N>>C=C/C(N)=N\[C]N  57.5 ± 0.5  23.1 ± 0.5
CCCC(=O)C[O-]>>[CH2-]CCC(=O)CO  93.5 ± 0.3  34.0 ± 2.0
CS(=O)(=O)CC(=O)C[O-]>>C=S(=O)([O-])CC(=O)CO  2.8 ± 0.6  -1.1 ± 0.6
CSCC(=O)C[O-]>>[CH2-]SCC(=O)CO  8.4 ± 0.5  8.1 ± 0.5
COCC(=O)C[O-]>>[CH2-]OCC(=O)CO  96.7 ± 0.3  32.2 ± 0.3
CCC([O-])C(=O)CC1CC1>>CC[C@H](O)C(=O)C[C@@H]1[CH-]C1  35.7 ± 0.4  31.1 ± 0.4
C=C(C)C([O-])C(=O)CS(C)(=O)=O>>C=C(C)C(O)C(=O)CS(=C)(=O)[O-]  6.0 ± 0.8  3.5 ± 0.8
C=C(C)CC(=O)C([O-])CC(=O)O>>C=C([CH2-])CC(=O)C(O)CC(=O)O  17.2 ± 0.5  15.2 ± 0.5
NC(=O)CC(=O)C([O-])CCl>>N=C([O-])CC(=O)C(O)CCl  0.9 ± 0.7  -0.6 ± 0.7
CC(=O)CC(=O)C[O-]>>C=C([O-])CC(=O)CO  6.3 ± 0.3  -12.5 ± 0.3
C=C(C)CC(=O)C[O-]>>C=C([CH2-])CC(=O)CO  13.1 ± 0.3  9.4 ± 0.3